Addition, calculated barrier and reaction energy (electronic energies, gas phase; relative to separate molecules; closed-shell steps only)

barrier, reaction energy in kcal/mol
C=C=CCC.[CH2-][S+](C)C | [CH2-]/C(=C\CC)C[S+](C)C | 21.8 ± 0.6 | -14.5 ± 0.6
C#C/C=C\S.CC(=O)C1(F)SS1=O | C#CC(C=S)C(C)(O)C1(F)SS1=O | 23.1 ± 0.9 | -9.6 ± 0.9
C=C(CC)[C-]1C2O[S+]12.ClCC1=CCN1 | CC/C(CC1CN[C-]1CCl)=C1/C2O[S+]12 | 26.1 ± 2.2 | 17.3 ± 2.2
C/C(C=O)=C/N.CC1CN=C1Br | C[C@@H]1CN[C@]1(Br)[C@](C)(C=N)C=O | 29.0 ± 0.8 | -12.1 ± 0.8
C#CC(O)NN.C=NC1(O)CO1 | C#C[C@@H](O)NNCN[C@@]1(O)CO1 | 32.3 ± 0.8 | -20.2 ± 0.8
CC(=S)N1ON1C.C[C@@H](Cl)[C@@H](O)F | C[C@@H](Cl)[C@H](F)O[C@](C)(S)N1ON1C | 36.4 ± 0.9 | -9.2 ± 0.9
C/C(O)=N\N.NC1=CC(F)N1 | C=C(O)N(N)[C@@H]1[C@@H](N)N[C@@H]1F | 56.2 ± 0.9 | -5.7 ± 0.8
C#CNOC=O.CCC1=C(P)C1 | C#CNOCOPC1=C(CC)C1 | 61.8 ± 0.8 | -10.8 ± 0.8
C#CPOC.C=CC/C=C\Cl | C#CP(OC)C(Cl)CCC=C | 68.1 ± 0.8 | -27.8 ± 0.8